Isomers by computed energy, kcal/mol (gas phase, no zero-point energy; best shapes found; from a machine-learned potential, ±0.7 kcal/mol)

C=CCC(O)(O)CS(C)=O  0.0
C=CCC(O)(CSO)OC  11.3
[CH2-][S+]1CC(O)(O)CCCO1  25.0
C[S+]1[CH-]C(O)(O)CCCO1  25.1
CC1CC(O)(O)[CH-][S+](C)O1  26.8
C=CCC(O)(O)C[S+]([CH2-])O  28.6
C=CCC(O)(O)[CH-][S+](C)O  30.9